Isomers, calculated energies in kJ/mol (electronic energies, gas phase; best shapes found)

CC1(Cl)N=C([PH-])N=[NH+]1  0
CC1(Cl)NC2=PN2N1  41 ± 9
CC1(Cl)N=C2PN2N1  42 ± 9

C=C1CC=NC(=O)C1OC  0
C=C1CC=NC1(C=O)OC  34 ± 3
COC=C1CC(N=C=O)C1  36 ± 3
C=C1CCN2C(=O)C12OC  97 ± 3